Computed reactions and their energies (electronic energies, gas phase; reactants and products apart; closed-shell steps only; machine-learned potential, ±0.6 kcal/mol)

C[CH2:1][CH2:2][CH2:3]/C=[CH:4]/F → C[CH:1]=[CH2:2].F[CH2:4]C=[CH2:3] (loss of propene): broken C1-H5, C2-C3; formed C4-H5; ΔE = 25.2 kcal/mol

CO[C:4]#C[O:3][NH:2][CH3:1] → CO[CH:4]=C=[O:3].[CH2:1]=[NH:2] (fragmentation): broken C1-H5, N2-O3; formed C4-H5; ΔE = -49.0 kcal/mol

Br[C@@H]1SN[C@:2]1([BH2:1])[CH3:3] → BrC1S[NH+]=[C:2]1[BH2-:1][CH3:3] ([1,2] shift of a group): broken C2-C3; formed B1-C3; ΔE = 7.4 kcal/mol

C[C@:2]1([BH2:1])[C@H](Br)S[NH:3]1 → C[C:2]1=[N+:3]([BH3-:1])SC1Br (rearrangement): broken B1-C2, N3-H4; formed B1-N3, B1-H4; ΔE = -10.1 kcal/mol

C[C@:2]1([BH2:1])[C@H](Br)[S:4][NH:3]1 → C[C@:2]1([NH:3][BH2:1])[C@H](Br)[S:4]1 (rearrangement): broken B1-C2, N3-S4; formed B1-N3, C2-S4; ΔE = -51.0 kcal/mol

CCSC([OH:1])=[S:2].N=c1cns[n:4][cH:3]1 → CCSC(=[O:1])[S:2][CH:3]1C(=N)C=NS[NH:4]1 (addition): broken O1-H5; formed S2-C3, H5-N4; ΔE = -14.6 kcal/mol

CCSC([OH:1])=[S:2].c1nsnc[c:4]1=[NH:3] → CCSC(=[O:1])[S:2][NH:3][CH:4]1C=NSN=C1 (addition): broken O1-H5; formed S2-N3, H5-C4; ΔE = -6.5 kcal/mol

CNC1CS[PH:4][CH2:3][S:2]C1=[CH2:1] → CNC(CS[P:4]=[CH2:3])C([CH3:1])=[S:2] (rearrangement): broken S2-C3, P4-H5; formed C1-H5; ΔE = 8.1 kcal/mol

C=C1C(NC)CS[PH:3][CH2:2][S:1]1 → C=C(C(CS[P:3]=[CH2:2])NC)[SH:1] (rearrangement): broken S1-C2, P3-H4; formed S1-H4; ΔE = 12.8 kcal/mol

CNC1CSP[CH2:3][S:2]C1=[CH2:1] → CNC1CSP[CH2:3][CH2:1]C1=[S:2] ([1,3] shift of a group): broken S2-C3; formed C1-C3; ΔE = -6.3 kcal/mol

C=C1C(NC)CS[PH:3][CH2:2][S:1]1 → C=C1C(NC)CS[P:3]([CH3:2])[S:1]1 (rearrangement): broken S1-C2, P3-H4; formed S1-P3, C2-H4; ΔE = -22.1 kcal/mol

C[NH:3]C1CSPCS[C:2]1=[CH2:1] → C[N:3]1[C@H]2CSPCS[C@:2]21[CH3:1] (rearrangement): broken N3-H4; formed C1-H4, C2-N3; ΔE = 6.4 kcal/mol

CNC(N=[CH2:2])=[NH:3].F[C@@H]1S[C@H:1]1Cl → CN/C(=N/[CH2:2][C@@:1]1(Cl)S[C@H]1F)[NH2:3] (addition): broken C1-H4; formed C1-C2, H4-N3; ΔE = -27.5 kcal/mol

C[C:1]1([NH2:2])C[CH2:3]C=C1F → C[C:1]1=C(F)C=[CH:3]C1.[NH3:2] (loss of ammonia): broken C1-N2, C3-H4; formed N2-H4; ΔE = 12.3 kcal/mol

C[C:1]1([NH2:2])C(F)=CC[CH2:3]1 → C[C:1]1=[CH:3]CC=C1F.[NH3:2] (loss of ammonia): broken C1-N2, C3-H4; formed N2-H4; ΔE = 11.6 kcal/mol

N[C:2]1([CH3:1])C[CH2:3]C=C1F → N[C:2]1=C(F)C=[CH:3]C1.[CH4:1] (loss of methane): broken C1-C2, C3-H4; formed C1-H4; ΔE = 17.1 kcal/mol

FC1=CCC[C:2]1([CH3:1])[NH2:3] → FC1=CCC[C:2]1=[CH2:1].[NH3:3] (loss of ammonia): broken C1-H4, C2-N3; formed N3-H4; ΔE = 14.4 kcal/mol

CC1([NH2:1])CC[CH:2]=[C:3]1F → C[C@]12CC[CH2:2][C@@:3]1(F)[NH:1]2 (rearrangement): broken N1-H4; formed N1-C3, C2-H4; ΔE = 7.2 kcal/mol

C[C:1]1([NH2:2])CCC=[C:3]1F → C[C:1](CC/C=[CH:3]/F)=[NH:2] (rearrangement): broken C1-C3, N2-H4; formed C3-H4; ΔE = 13.0 kcal/mol

C[C:1]1(C)[CH2:2][CH:3]1CCN → C[C:1](C)=[C:3](CCN)[CH3:2] (rearrangement): broken C1-C2, C3-H4; formed C2-H4; ΔE = -7.1 kcal/mol

CC1(C)CC1[CH2:1][CH2:2][NH2:3] → CC1(C)CC1[CH:1]=[CH2:2].[NH3:3] (loss of ammonia): broken C1-H4, C2-N3; formed N3-H4; ΔE = 12.7 kcal/mol

CC1(C)[CH2:1][CH:2]1[CH2:3]CN → CC(C)([CH3:1])/[CH:2]=[CH:3]/CN (rearrangement): broken C1-C2, C3-H4; formed C1-H4; ΔE = -7.3 kcal/mol

CC1(C)CC1[CH2:1][CH2:2][NH2:3] → CC1(C)CC1[CH3:1].[CH2:2]=[NH:3] (fragmentation): broken C1-C2, N3-H4; formed C1-H4; ΔE = 21.3 kcal/mol